Loss of carbon monoxide, calculated barrier and reaction energy (electronic energies, gas phase; products apart; closed-shell steps only; ±0.6 kcal/mol)

barrier, reaction energy in kcal/mol
C[Si]1(C)CCC1=O>>C[Si]1(C)CC1.[C-]#[O+]  42  +14
O=CC(=O)C(=O)O[SiH3]>>O=CC(=O)O[SiH3].[C-]#[O+]  52  -3
CC/N=C(\Br)C(=O)C(=O)CC>>CC/N=C(\Br)C(=O)CC.[C-]#[O+]  56  -2
O=CC(=O)C(=O)O[SiH3]>>O=C([C]O)O[SiH3].[C-]#[O+]  57  +45
Cc1ccoc1C(F)=C=O>>C=c1cco/c1=C\F.[C-]#[O+]  64  +4
O=C=CC1=CCCO1>>C#C/C=C\CO.[C-]#[O+]  85  +29